Lowest calculated barriers found (gas phase, no zero-point energy; products apart; ±3 kJ/mol)

Start: C=N[C@](O)(C#N)[C@@H](C)SC

| product | barrier (kJ/mol) | reaction energy (kJ/mol) | kind |
|---|---|---|---|
| C=N.CSC(C)C(=O)C#N | 180 | 65 |  |
| C/N=C(\O)C#N.C=CSC | 246 | 85 |  |
| C=CSC.C=NC(O)=C=N | 272 | 227 |  |
| C=N/C(C#N)=C(\C)SC.O | 293 | 31 | loss of water |